Easiest reactions found, calculated (electronic energies, gas phase; relative to separate molecules; products apart, ions in contact; closed-shell steps only)

CCCCOC#CO

| product | barrier (kcal/mol) | reaction energy (kcal/mol) | kind |
|---|---|---|---|
| C=CCC.O=C=CO | 32.6 ± 0.3 | -11.2 ± 0.4 |  |
| C[C@@H]1CCO[C@H]1[C]O | 51.2 ± 0.3 | -12.2 ± 0.3 |  |

CO/C=C1/C=CC=[O+]1

| product | barrier (kcal/mol) | reaction energy (kcal/mol) | kind |
|---|---|---|---|
| C=C1C=CC=[O+]1.C=O | 66.8 ± 0.4 | +20.7 ± 0.3 | loss of formaldehyde |
| C=[O+]Cc1ccco1 | 67.8 ± 0.4 | +21.6 ± 0.3 | [1,3] hydrogen shift |

B/C=C/CN.C=C1C(C)N1C

| product | barrier (kcal/mol) | reaction energy (kcal/mol) | kind |
|---|---|---|---|
| C[C@@H]1N(C)[C@@]1(C)B/C=C/CN | 5.7 ± 0.8 | -43.1 ± 0.8 | addition |
| C[C@@H]1N(C)[C@]1(C)[BH2-]/C=C/C=[NH2+] | 35.6 ± 0.8 | -11.4 ± 0.8 | addition |
| BC(CCN)CC1=C(C)N1C | 42.8 ± 0.8 | +6.7 ± 0.8 | addition |

CC1C/C(=C(/O)NO)CNN1

| product | barrier (kcal/mol) | reaction energy (kcal/mol) | kind |
|---|---|---|---|
| C=C(C[C@@H](C)N=N)[C@@H](O)NO | 54.9 ± 0.8 | +13.5 ± 0.8 |  |
| CC1C/C(=C(/O)NO)[CH-]N[NH2+]1 | 72.9 ± 0.8 | +65.3 ± 0.8 | hydrogen shift |
| C[C@@H]1C[C@]2([C@@H](O)NO)CNN12 | 101.9 ± 0.8 | +27.4 ± 0.8 |  |
| C=NNC(C)C/C=C(/O)NO | 104.0 ± 2.1 | +12.0 ± 0.8 |  |